Calculated reactions (gas phase, electronic energies; relative to separate molecules; closed-shell steps only)

CN(C)[O:1]CN.FC1=C(Cl)[BH:2]1>>CN(C)[O+:1](CN)[BH-:2]1C(F)=C1Cl
formed O1-B2
barrier 4.8 ± 0.8 kcal/mol

CC(Br)[C:1](F)=[S:2].S=C=N[P:3]1N=[CH:4]1>>C[C@H](Br)[C@@:1]1(F)[S:2][CH:4]=N[P:3]1N=C=S
broken P3-C4; formed C1-P3, S2-C4
barrier 30.1 ± 0.8 kcal/mol

C/C(=C(\S)[CH:2](O)[F:3])[NH:1]C>>CC(/C(S)=[CH:2]\O)=[N:1]\C.[FH:3]
broken N1-H4, C2-F3; formed F3-H4
barrier 27.6 ± 0.7 kcal/mol

CN/C(C)=C(/S)[CH:1]([OH:2])[F:3]>>CN/C(C)=C(/S)[CH:1]=[O:2].[FH:3]
broken C1-F3, O2-H4; formed F3-H4
barrier 28.0 ± 0.6 kcal/mol

C/C(=C(\S)[CH:2](F)[OH:3])[NH:1]C>>CC(/C(S)=[CH:2]/F)=[N:1]\C.[OH2:3]
broken N1-H4, C2-O3; formed O3-H4
barrier 41.2 ± 0.6 kcal/mol

CN/[C:1](C)=[C:2](\C(O)F)[SH:3]>>CN[C@@:1]1(C)[C@@H:2]([C@@H](O)F)[S:3]1
broken S3-H4; formed C1-S3, C2-H4
barrier 42.4 ± 0.6 kcal/mol

CN/C(=C(\C(O)F)[SH:2])[CH3:1]>>CNC(C(C(O)F)=[S:2])=[CH2:1].[H:3][H:4]
broken C1-H3, S2-H4; formed H3-H4
barrier 57.1 ± 0.6 kcal/mol

FC1=COCO[C:2]1([CH3:1])[Cl:3]>>FC1=COCO[C:2]1=[CH2:1].[ClH:3]
broken C1-H4, C2-Cl3; formed Cl3-H4
barrier 37.5 ± 0.7 kcal/mol

C[C:1]1(Cl)C(F)=C[O:4][CH2:3][O:2]1>>C/[C:1](Cl)=C(\F)C=[O:4].[O:2]=[CH2:3]
broken C1-O2, C3-O4
barrier 45.1 ± 0.6 kcal/mol

C[C:1]1([Cl:2])O[CH2:3][O:4]C=C1F>>C/[C:1](O[CH2:3][Cl:2])=C(\F)C=[O:4]
broken C1-Cl2, C3-O4; formed Cl2-C3
barrier 51.3 ± 0.6 kcal/mol

C[C:1]1([Cl:2])C(F)=CO[CH2:4][O:3]1>>C[C:1](/C(F)=C\O[CH2:4][Cl:2])=[O:3]
broken C1-Cl2, O3-C4; formed Cl2-C4
barrier 63.0 ± 0.6 kcal/mol

COC/C(=C\Cl)CC([NH2:1])=[O:2]>>COC/C(=C\Cl)CC(=[NH:1])[OH:2]
broken N1-H3; formed O2-H3
barrier 47.1 ± 0.7 kcal/mol

NC(=O)C/C([CH2:3][O:2][CH3:1])=[CH:4]/Cl>>NC(=O)CC(=[CH2:3])[CH2:4]Cl.[CH2:1]=[O:2]
broken C1-H5, O2-C3; formed C4-H5
barrier 51.4 ± 0.7 kcal/mol

COC/C(=[CH:1]\Cl)[CH2:2][C:3](=O)[NH2:4]>>COCC([CH2:1]Cl)=[CH2:2].O=[C:3]=[NH:4]
broken C2-C3, N4-H5; formed C1-H5
barrier 59.6 ± 0.7 kcal/mol

COC/[C:1](C[C:3](N)=[O:4])=[CH:2]\Cl>>COC[C@@:1]12C[C@:3]1(N)[O:4][C@H:2]2Cl
formed C1-C3, C2-O4
barrier 66.2 ± 0.7 kcal/mol

COC/[C:1](=[CH:2]\Cl)[CH2:3]C(N)=O>>COC[C@@H:1]1[C@@H:2](Cl)[C@H:3]1C(N)=O
broken C3-H4; formed C1-H4, C2-C3
barrier 71.8 ± 0.7 kcal/mol

COC/C(=[CH:1]\Cl)[CH2:2][C:3](N)=[O:4]>>COCC1=[CH:2][C@H:3](N)[O:4][C@@H:1]1Cl
broken C2-H5; formed C1-O4, C3-H5
barrier 83.1 ± 0.7 kcal/mol

C[PH:1]C(CS)C[C:2](N)=[NH:3]>>C[P:1]1C(CS)C[C:2]1(N)[NH2:3]
broken P1-H4; formed P1-C2, N3-H4
barrier 48.3 ± 0.7 kcal/mol

CPC(CS)[CH2:1]C(N)=[NH:2]>>CPC(CS)[CH:1]=C(N)[NH2:2]
broken C1-H3; formed N2-H3
barrier 63.8 ± 0.6 kcal/mol

CPC(CS)C[C:1](=[NH:2])[NH2:3]>>CPC(CS)C[C:1]#[N:2].[NH3:3]
broken C1-N3, N2-H4; formed N3-H4
barrier 68.1 ± 0.6 kcal/mol

C[PH:1]C(CS)C[C:2](N)=[NH:3]>>C[P:1]1[C@@H](CS)C[C@@H:2](N)[NH:3]1
broken P1-H4; formed P1-N3, C2-H4
barrier 79.0 ± 0.7 kcal/mol

CP[CH:1](CC(=N)N)[CH2:2][SH:3]>>CP[CH2:1]CC(=N)N.[CH2:2]=[S:3]
broken C1-C2, S3-H4; formed C1-H4
barrier 82.1 ± 0.6 kcal/mol

CPC(CS)[CH2:1][C:2](=N)[NH2:3]>>CPC(CS)[CH3:1].N=[C:2]=[NH:3]
broken C1-C2, N3-H4; formed C1-H4
barrier 98.7 ± 0.6 kcal/mol

BC(F)[C:1](F)=[CH2:2].CC1=[N:3]OS[CH2:4]1>>B[C@@H](F)[C@H:1](F)[CH2:2][N:3]1OS[CH:4]=C1C
broken C4-H5; formed C1-H5, C2-N3
barrier 43.3 ± 2.2 kcal/mol

BC(F)[C:1](F)=[CH2:2].C1SO[N:4]=C1[CH3:3]>>B[C@@H](F)[C@H:1](F)[CH2:2][N:4]1OSCC1=[CH2:3]
broken C3-H5; formed C1-H5, C2-N4
barrier 43.7 ± 0.8 kcal/mol

BC(F)[C:1](F)=[CH2:2].C1SO[N:4]=C1[CH3:3]>>B[C@@H](F)[C@@H:1](F)[CH2:2][N:4]1OSCC1=[CH2:3]
broken C3-H5; formed C1-H5, C2-N4
barrier 46.1 ± 0.8 kcal/mol

COC[P:2](/N=N\[NH:1]C)[F:3]>>COC/[P:2]=N/N=[N:1]/C.[FH:3]
broken N1-H4, P2-F3; formed F3-H4
barrier 38.4 ± 0.7 kcal/mol